Reactions found by calculation (gas phase, no zero-point energy; products apart; from a machine-learned potential)

OCC1OC[C:1]1([OH:2])[OH:3] → OCC1OC[C:1]1=[O:3].[OH2:2] (loss of water): broken C1-O2, O3-H4; formed O2-H4; barrier 196 ± 1 kJ/mol; ΔE +52 ± 1 kJ/mol

OC1(O)C[O:3][CH:2]1[CH2:1]O → OC(O)(C[OH:3])/[CH:2]=[CH:1]\O (rearrangement): broken C1-H4, C2-O3; formed O3-H4; barrier 295 ± 1 kJ/mol; ΔE -46 ± 1 kJ/mol

OCC1O[CH2:1][C:2]1(O)[OH:3] → OCC(O[CH3:1])[C:2](O)=[O:3] (rearrangement): broken C1-C2, O3-H4; formed C1-H4; barrier 296 ± 8 kJ/mol; ΔE -80 ± 1 kJ/mol

OC[CH:1]1OC[C:2]1(O)[OH:3] → OC[CH2:1]OC[C:2](O)=[O:3] (rearrangement): broken C1-C2, O3-H4; formed C1-H4; barrier 297 ± 1 kJ/mol; ΔE -85 ± 1 kJ/mol

OC1(O)C[O:4][CH:3]1[CH2:2][OH:1] → OC1(O)C[O:4][CH2:2][CH:3]1[OH:1] (rearrangement): broken O1-C2, C3-O4; formed O1-C3, C2-O4; barrier 320 ± 1 kJ/mol; ΔE -62 ± 1 kJ/mol

OCC1O[CH2:1][C:2]1(O)[OH:3] → OCC1O[CH:1]=[C:2]1O.[OH2:3] (loss of water): broken C1-H4, C2-O3; formed O3-H4; barrier 355 ± 1 kJ/mol; ΔE +131 ± 1 kJ/mol